Computed reactions and their energies (gas phase, electronic energies; reactants and products apart; closed-shell steps only; machine-learned potential)

{"reactant": "CSSC(C)=S.OC1CS[SiH2]1", "reactions_kcal_mol": [{"product": "CSS[C@](C)(S)O[C@@H]1CS[SiH2]1", "reaction_energy": -9.7, "error": 0.8, "type": "addition"}, {"product": "CSS[C@](C)(S)O[C@H]1CS[SiH2]1", "reaction_energy": -11.4, "error": 0.8, "type": "addition"}, {"product": "CC(=S)OC1CS[SiH2]1.CSS", "reaction_energy": -6.6, "error": 0.8}, {"product": "CSS[C@H](C)SO[C@H]1CS[SiH2]1", "reaction_energy": -2.6, "error": 0.8, "type": "addition"}]}

{"reactant": "COCC/N=C(/COC(C)=O)OC", "reactions_kcal_mol": [{"product": "C.COC/C=N/C(=O)COC(C)=O", "reaction_energy": -5.1, "error": 0.9, "type": "loss of methane"}]}

{"reactant": "CC1(CO)CC(=N)O1", "reactions_kcal_mol": [{"product": "CC1(O)COC(=N)C1", "reaction_energy": -14.0, "error": 0.6}, {"product": "C[C@]12CO[C@](N)(C1)O2", "reaction_energy": 10.5, "error": 0.6}, {"product": "C=C=N.CC(=O)CO", "reaction_energy": 25.6, "error": 0.6, "type": "retro-[2+2] cycloaddition"}, {"product": "CC(C)(CO)OC#N", "reaction_energy": 3.0, "error": 0.6}]}

{"reactant": "COC(C)OCC=O", "reactions_kcal_mol": [{"product": "C=CO.COC(C)=O", "reaction_energy": -8.5, "error": 0.3}, {"product": "C=COC.O=CCO", "reaction_energy": 18.2, "error": 0.3}, {"product": "C1CO1.COC(C)=O", "reaction_energy": 8.6, "error": 0.3}, {"product": "C=COCC=O.CO", "reaction_energy": 22.6, "error": 0.3, "type": "loss of methanol"}, {"product": "COC(C)O/C=C/O", "reaction_energy": 10.1, "error": 0.3, "type": "[1,3] hydrogen shift"}, {"product": "CC=O.COC(C)=O", "reaction_energy": -17.7, "error": 0.3, "type": "loss of acetaldehyde"}]}

{"reactant": "CO/C(CC=O)=N/CBr", "reactions_kcal_mol": [{"product": "Br.C=N/C(=C\\C=O)OC", "reaction_energy": 22.9, "error": 0.6, "type": "loss of hydrogen bromide"}, {"product": "CO[C@]1(/N=C/Br)C[C@H]1O", "reaction_energy": 29.0, "error": 0.6}, {"product": "CN(CBr)C(=O)CC=O", "reaction_energy": -18.6, "error": 0.6, "type": "[1,3] shift of a group"}, {"product": "COC(/C=C/O)=N/CBr", "reaction_energy": 3.7, "error": 0.6, "type": "[1,3] hydrogen shift"}, {"product": "C=C(/N=C\\Br)OC.C=O", "reaction_energy": 38.0, "error": 0.6, "type": "loss of formaldehyde"}, {"product": "COC1(/N=C\\Br)CCO1", "reaction_energy": 20.1, "error": 0.6}, {"product": "COC1=N[C@H](Br)[C@@H](O)C1", "reaction_energy": -12.9, "error": 0.6}]}

{"reactant": "C=CC/C(=C\\N)CC", "reactions_kcal_mol": [{"product": "CC/C=C(\\C=N)CC", "reaction_energy": -4.2, "error": 0.6}]}